Easiest reactions found, calculated (gas phase, electronic energies; relative to separate molecules; products apart, ions in contact; closed-shell steps only; from a machine-learned potential)

Reactions of COC[s+]1cccc1C1CO1

| product | barrier (eV) | reaction energy (eV) | kind |
|---|---|---|---|
| C=O.COC/C=C1/C=CC=[S+]1 | 2.23 ± 0.03 | -0.59 ± 0.03 | loss of formaldehyde |
| C=C=C/C(=[S+]/COC)C1CO1 | 3.09 ± 0.03 | 1.15 ± 0.03 |  |
| COC/[S+]=C\C=C=CC1CO1 | 3.24 ± 0.04 | 1.15 ± 0.03 |  |

---

Reactions of C=C1CSC(C)=C1N

| product | barrier (eV) | reaction energy (eV) | kind |
|---|---|---|---|
| CC1=[S+]CC(C)=C1[NH-] | 2.53 ± 0.03 | 1.41 ± 0.09 | [1,4] hydrogen shift |
| CC(=S)C(N)=C1CC1 | 2.71 ± 0.03 | 1.35 ± 0.02 | [1,5] shift of a group |
| C=C1SCC(C)=C1N | 3.42 ± 0.03 | -0.10 ± 0.02 | [1,5] hydrogen shift |

---

Reactions of N#C/C=N\O.ONC(S)CS

| product | barrier (eV) | reaction energy (eV) | kind |
|---|---|---|---|
| N#C[C@H](NO)SC[C@@H](S)NO | 2.08 ± 0.09 | -0.37 ± 0.03 | addition |
| N=C(/C=N\O)SC(CS)NO | 2.13 ± 0.03 | -0.41 ± 0.03 | addition |
| O/N=C\[C]NSCC(S)NO | 2.42 ± 0.03 | 1.66 ± 0.03 | addition |

---

Reactions of NCCN=C(Cl)Cl

| product | barrier (eV) | reaction energy (eV) | kind |
|---|---|---|---|
| Cl.ClC1=NCCN1 | 1.05 ± 0.02 | -0.19 ± 0.02 | loss of hydrogen chloride |
| C=N.C=NC(Cl)Cl | 2.41 ± 0.02 | 1.38 ± 0.02 |  |
| ClC1(Cl)NCCN1 | 2.47 ± 0.02 | -0.37 ± 0.02 |  |
| C=CN=C(Cl)Cl.N | 2.63 ± 0.02 | 0.57 ± 0.02 | loss of ammonia |

---

Reactions of C=NCCS.[C]1C=P[SiH2]O1

| product | barrier (eV) | reaction energy (eV) | kind |
|---|---|---|---|
| C=NCCSC1C=P[SiH2]O1 | -0.02 ± 0.09 | -3.02 ± 0.09 | addition |

---

Reactions of N#C/N=C\C=S.O=c1[nH][nH]nc1Cl

| product | barrier (eV) | reaction energy (eV) | kind |
|---|---|---|---|
| N#C/N=C\C(S)Oc1n[nH]nc1Cl | 0.44 ± 0.04 | -0.96 ± 0.04 | addition |
| N#C/N=C\CSOc1n[nH]nc1Cl | 0.78 ± 0.04 | -0.61 ± 0.04 | addition |
| S=C[C@H]1N=C=N[C@@]2(NNN=C2Cl)O1 | 1.67 ± 0.04 | 1.49 ± 0.04 | [4+2] cycloaddition |

---

Reactions of C=CC(C#CN)OC(=C)N

| product | barrier (eV) | reaction energy (eV) | kind |
|---|---|---|---|
| C=CC=C=C(N)CC(N)=O | 1.06 ± 0.03 | -1.90 ± 0.03 | [3,3] sigmatropic shift |
| C=C=N.C=CC(O)C#CN | 2.64 ± 0.03 | 1.09 ± 0.03 |  |
| C=CC(C=C=N)OC(=C)N | 3.34 ± 0.03 | -0.53 ± 0.03 |  |
| C=CC1C=C(N)NC(=C)O1 | 3.42 ± 0.03 | -1.60 ± 0.03 |  |

---

Reactions of C=C1CCN(C)CC1CC

| product | barrier (eV) | reaction energy (eV) | kind |
|---|---|---|---|
| C=C1CC[NH+](C)C[C-]1CC | 2.98 ± 0.03 | 2.62 ± 0.03 | hydrogen shift |
| C#CCCN(C)CCCC | 5.19 ± 0.03 | 1.60 ± 0.03 |  |